Calculated reaction energies (gas phase, electronic energies; products apart; ±0.03 eV)

**CS(=O)NC(=O)NCO**
→ CS(=O)/N=C(/O)NCO: reaction energy 0.38 eV  ([1,3] hydrogen shift)
→ C=S=O.N=C(O)NCO: reaction energy 1.24 eV
→ C[S+](O)N/C([O-])=N/CO: reaction energy 1.69 eV  ([1,5] hydrogen shift)
→ CS(=O)N/C(O)=N\CO: reaction energy 0.91 eV  ([1,3] hydrogen shift)
→ C=NC(=O)NS(C)=O.O: reaction energy 1.01 eV  (loss of water)
→ C=S=O.NC(=O)NCO: reaction energy 0.54 eV